Computed reactions, easiest found (gas phase, no zero-point energy; products apart, ions in contact; closed-shell steps only)

CSC(=C=O)[SiH2]F
1. CS/C(C=O)=[SiH]\F; barrier 42.1 ± 0.5 kcal/mol, ΔE +25.2 ± 0.5 kcal/mol
2. CSC#CO[SiH2]F; barrier 45.5 ± 0.5 kcal/mol, ΔE +15.0 ± 0.5 kcal/mol
3. C=S.OC#C[SiH2]F; barrier 65.3 ± 0.5 kcal/mol, ΔE +56.9 ± 0.5 kcal/mol
4. C=S.O=C=C[SiH2]F; barrier 76.9 ± 0.5 kcal/mol, ΔE +28.1 ± 0.5 kcal/mol
5. CS[SiH](F)C=C=O; barrier 81.5 ± 2.1 kcal/mol, ΔE -26.3 ± 0.5 kcal/mol

* * *

CC1=C2CCC(C)P1CC2
1. C=C1CCP=C1C.C=CC; barrier 28.3 ± 0.7 kcal/mol, ΔE +0.2 ± 0.7 kcal/mol
2. C/C=C1\CCP=C(C)CC1; barrier 50.6 ± 0.7 kcal/mol, ΔE -15.2 ± 0.7 kcal/mol
3. C[C@H]1CC[C@@H]2[C@@H]3CP1[C@@]32C; barrier 63.0 ± 2.1 kcal/mol, ΔE -14.5 ± 0.7 kcal/mol
4. C[C@@]12CC[C@@H]3CCP1[C@]32C; barrier 80.7 ± 0.7 kcal/mol, ΔE +20.3 ± 0.7 kcal/mol
5. C/C=C1/CCC(C)P=C1C; barrier 100.8 ± 2.1 kcal/mol, ΔE -19.6 ± 0.7 kcal/mol

* * *

NCO/C(=C(\F)N=S)C(N)O
1. C=N.NC(O)C(=O)/C(F)=N\S; barrier 26.5 ± 2.2 kcal/mol, ΔE -1.1 ± 2.1 kcal/mol
2. C=N.NC(O)/C(O)=C(/F)N=S; barrier 28.0 ± 2.2 kcal/mol, ΔE +13.6 ± 2.1 kcal/mol
3. N/C=C(OCN)/C(F)=N\SO; barrier 36.1 ± 2.1 kcal/mol, ΔE -9.7 ± 2.1 kcal/mol
4. N.NCO/C(C=O)=C(\F)N=S; barrier 43.7 ± 2.1 kcal/mol, ΔE +14.3 ± 2.1 kcal/mol
5. NCO[C@]1(/C(F)=N/S)O[C@@H]1N; barrier 57.5 ± 2.1 kcal/mol, ΔE -3.6 ± 2.1 kcal/mol

* * *

C=C(P)C(CC)(CCO)NO
1. CC[C@](CCO)(NO)[C@H]1CP1; barrier 55.3 ± 2.1 kcal/mol, ΔE -6.9 ± 0.8 kcal/mol
2. CC[C@]1(NO)CCOC[C@@H]1P; barrier 65.0 ± 0.8 kcal/mol, ΔE -11.2 ± 0.8 kcal/mol
3. C=CC(CC)(NO)C(=C)P.O; barrier 72.2 ± 0.8 kcal/mol, ΔE +12.7 ± 0.8 kcal/mol
4. C=C(P)C(C)(CC)NO.C=O; barrier 95.7 ± 0.8 kcal/mol, ΔE +17.8 ± 0.8 kcal/mol

* * *

C=C1SN[C@H](Br)[C@@]1(C)CC
1. Br.C=C1SN=CC1(C)CC; barrier 18.1 ± 0.7 kcal/mol, ΔE +7.5 ± 0.7 kcal/mol
2. CCC(C)(C=N)C(=S)CBr; barrier 36.1 ± 0.7 kcal/mol, ΔE +5.6 ± 0.7 kcal/mol
3. CC/C(C)=C(/C)S/N=C/Br; barrier 78.3 ± 0.7 kcal/mol, ΔE +11.9 ± 0.7 kcal/mol

* * *

CCC(S)CC
1. C/C=C/CC.S; barrier 68.5 ± 0.4 kcal/mol, ΔE +20.1 ± 0.4 kcal/mol
2. CC.CCC=S; barrier 81.1 ± 0.4 kcal/mol, ΔE +21.6 ± 0.4 kcal/mol

* * *

C=C(Br)C(=N)SCCOC
1. COC/C=[S+]\C([NH-])=C(/C)Br; barrier 57.4 ± 2.1 kcal/mol, ΔE +45.1 ± 2.1 kcal/mol
2. C=C(Br)C#N.COCCS; barrier 64.1 ± 0.7 kcal/mol, ΔE +12.9 ± 0.7 kcal/mol
3. COCCSC1=NC1(C)Br; barrier 70.0 ± 2.1 kcal/mol, ΔE +15.2 ± 0.7 kcal/mol
4. COC[C@H]1C[C@@H](Br)C(=N)S1; barrier 98.1 ± 0.7 kcal/mol, ΔE -21.5 ± 0.7 kcal/mol
5. C=CBr.COCCSC#N; barrier 99.3 ± 0.8 kcal/mol, ΔE +14.4 ± 0.7 kcal/mol

* * *

CCCB(N)OC(C)N
1. CC=N.CCCB(N)O; barrier 53.8 ± 0.7 kcal/mol, ΔE +13.4 ± 0.6 kcal/mol
2. C=COB(N)CCC.N; barrier 79.0 ± 0.6 kcal/mol, ΔE +21.5 ± 0.6 kcal/mol
3. C.CCCB(N)OC=N; barrier 93.2 ± 2.1 kcal/mol, ΔE +11.9 ± 0.6 kcal/mol
4. CCCB(N)OCCN; barrier 123.0 ± 0.6 kcal/mol, ΔE +7.8 ± 0.6 kcal/mol

* * *

CC(C)=C(C)[C@H]1C[C@@H](N)N1
1. CC(C)=C(C)C(N)CC=N; barrier 56.8 ± 0.7 kcal/mol, ΔE -6.3 ± 0.7 kcal/mol
2. C=CN.CC(C)=C(C)C=N; barrier 63.5 ± 0.7 kcal/mol, ΔE +9.4 ± 0.7 kcal/mol
3. C=C(C)/C(C)=C/NC(C)N; barrier 63.7 ± 0.7 kcal/mol, ΔE -9.0 ± 0.7 kcal/mol

* * *

O=C1CCB1CO
1. C=C[BH-](C#[O+])CO; barrier 36.5 ± 0.6 kcal/mol, ΔE -14.2 ± 0.5 kcal/mol
2. O=CC/C=B/CO; barrier 38.4 ± 0.5 kcal/mol, ΔE +15.3 ± 0.5 kcal/mol

* * *

FC(F)(P)/N=C\Cl
1. Cl.[C-]#[N+]C(F)(F)P; barrier 43.8 ± 0.5 kcal/mol, ΔE +22.8 ± 0.5 kcal/mol
2. F.FC(=P)/N=C\Cl; barrier 55.5 ± 0.5 kcal/mol, ΔE +15.3 ± 0.5 kcal/mol
3. C=NC(F)(F)PCl; barrier 74.7 ± 0.5 kcal/mol, ΔE -15.2 ± 0.5 kcal/mol

* * *

CC(Cl)CCN
1. C=CCCN.Cl; barrier 55.7 ± 0.4 kcal/mol, ΔE +21.0 ± 0.4 kcal/mol
2. C/C=C\CN.Cl; barrier 56.6 ± 0.4 kcal/mol, ΔE +21.0 ± 0.4 kcal/mol
3. C/C=C/CN.Cl; barrier 57.0 ± 0.4 kcal/mol, ΔE +19.5 ± 0.4 kcal/mol
4. CC1CC[NH2+]1.[Cl-]; barrier 62.2 ± 0.4 kcal/mol, ΔE +13.4 ± 0.4 kcal/mol
5. C=CC(C)Cl.N; barrier 65.3 ± 0.5 kcal/mol, ΔE +15.3 ± 0.4 kcal/mol
6. NCCCCCl; barrier 71.5 ± 0.4 kcal/mol, ΔE +2.3 ± 0.4 kcal/mol
7. C=N.CC(C)Cl; barrier 85.4 ± 2.0 kcal/mol, ΔE +20.8 ± 0.4 kcal/mol